Partners for C=CCOCOC: lowest calculated barriers found (electronic energies, gas phase; reactants and products apart; closed-shell steps only; from a machine-learned potential)

barrier and reaction energy in kcal/mol
hydrogen bromide → COCOCC(C)Br   37.2 ± 0.6   -20.6 ± 0.6
hydroxylamine → COCOCCCNO   52.0 ± 0.6   -18.5 ± 0.6
formaldehyde oxide → COCOCC1CCOO1   -1.1 ± 0.4   -66.0 ± 0.4
hydrogen fluoride → COCOCC(C)F   44.0 ± 0.6   -16.9 ± 0.6
trimethylamine → CCC(COCOC)N(C)C   89.9 ± 0.8   -23.9 ± 0.8
phosphaethene → COCO/C=C\CPC   20.5 ± 0.6   -30.2 ± 0.6
nitrone → COCOCC1CCN(C)O1   13.7 ± 0.8   -33.7 ± 0.8
silane → C=CCOC.CO[SiH3]   64.8 ± 0.6   -28.6 ± 0.6
phenol → COCOC[C@@H]1C[C@@H]2C=C[C@H]1C=C2O   37.8 ± 0.6   2.2 ± 0.6
formic acid → COCOCC(C)OC=O   40.6 ± 0.4   -16.5 ± 0.4
hydrogen chloride → COCOCC(C)Cl   41.0 ± 0.6   -19.6 ± 0.6
isoprene → COCOCC1CC=C(C)CC1   25.0 ± 0.5   -44.4 ± 0.5
methyl vinyl ether → COCCC/C=C/OCOC   45.7 ± 0.4   -20.2 ± 0.4
methylamine → CNC(C)COCOC   49.9 ± 0.6   -17.6 ± 0.6
cyclopentadiene → COCOCCCC1C=CC=C1   35.1 ± 0.5   -22.1 ± 0.5
furan → COCOC[C@@H]1C[C@H]2C=C[C@@H]1O2   27.3 ± 0.5   -14.1 ± 0.5